Partners for c1coc(C2CN2)c1: lowest calculated barriers found (electronic energies, gas phase; relative to separate molecules; from a machine-learned potential, ±0.8 kcal/mol)

cyclopentadiene: C1=C[C@@H]2C[C@H]1[C@@H]1C=C([C@H]3CN3)O[C@@H]12, barrier 23 kcal/mol, ΔE -15 kcal/mol
hydrogen chloride: Cl[C@]1([C@H]2CN2)C=CCO1, barrier 23 kcal/mol, ΔE -1 kcal/mol
borane: B[C@]1([C@H]2CN2)C=CCO1, barrier 26 kcal/mol, ΔE -9 kcal/mol
dimethylborane: CB(C)[C@H]1C=C[C@H]([C@H]2CN2)O1, barrier 27 kcal/mol, ΔE -11 kcal/mol
isoprene: C=C[C@]1(C)C[C@]2([C@@H]3CN3)C=C[C@H]1O2, barrier 27 kcal/mol, ΔE -8 kcal/mol
hydroxyborane: OB[C@]1([C@H]2CN2)CC=CO1, barrier 28 kcal/mol, ΔE -13 kcal/mol
1,3-butadiene: C1=CC[C@]2([C@@H]3CN3)OC=C[C@@H]2C1, barrier 29 kcal/mol, ΔE -24 kcal/mol
methyl vinyl ether: CO[C@H]1C[C@H]2C=C[C@]1([C@H]1CN1)O2, barrier 29 kcal/mol, ΔE -10 kcal/mol
methanethiol: CS[C@]1([C@@H]2CN2)C=CCO1, barrier 36 kcal/mol, ΔE -4 kcal/mol